Loss of carbon dioxide, calculated reaction energy and barrier (gas phase, electronic energies; products apart; closed-shell steps only; machine-learned potential)

reaction energy, barrier in kcal/mol
CN(C)C#CC(C)(O)C(=O)O → CC(O)=C=CN(C)C.O=C=O: -14.2 ± 0.8, 39.0 ± 0.8
CC(C)(CO)C(=O)O → CC(C)CO.O=C=O: -1.5 ± 0.3, 83.0 ± 0.3
CPNOC(=O)OCCl → C[PH](=N)OCCl.O=C=O: -55.1 ± 0.6, 24.7 ± 0.7
CCNC(O)COC(=O)O → CCNC(O)CO.O=C=O: -0.8 ± 0.7, 50.7 ± 0.7